Calculated reaction path (electronic energies, gas phase; ±3 kJ/mol)

C[C@H](CC(=C=S)[C@H](C)N)SP → C[C@H](C[C@@]1(C=S)C[C@@H]1N)SP

Reactant (Å):
C -2.62 -1.38 0.35
C -1.25 -0.83 0.03
C -1.18 0.66 0.38
C 0.15 1.34 0.12
C 0.23 2.21 -0.87
S 0.30 3.25 -2.03
C 1.35 1.04 0.98
C 2.48 2.04 0.80
N 1.75 -0.36 0.76
S -0.83 -0.99 -1.75
P -0.70 -3.09 -1.86
H -3.39 -0.85 -0.22
H -2.84 -1.26 1.41
H -2.69 -2.44 0.11
H -0.47 -1.36 0.58
H -1.40 0.76 1.45
H -1.97 1.18 -0.16
H 1.00 1.09 2.02
H 2.85 2.02 -0.23
H 2.15 3.06 1.02
H 3.30 1.79 1.47
H 1.97 -0.48 -0.23
H 2.60 -0.55 1.28
H 0.46 -3.16 -2.67
H -1.58 -3.30 -2.95

Transition state (Å), 219 kJ/mol above it:
C -2.68 -1.22 0.17
C -1.25 -0.76 -0.02
C -1.10 0.72 0.36
C 0.29 1.27 0.23
C 0.70 2.13 -0.75
S -0.02 2.93 -1.99
C 1.40 0.91 1.18
C 2.44 1.96 0.99
N 1.82 -0.48 1.02
S -0.69 -0.95 -1.75
P -0.65 -3.05 -1.85
H -3.35 -0.63 -0.46
H -2.98 -1.09 1.21
H -2.80 -2.27 -0.09
H -0.56 -1.35 0.59
H -1.42 0.81 1.40
H -1.78 1.32 -0.25
H 1.00 1.02 2.20
H 1.84 2.27 -0.61
H 2.33 2.91 1.49
H 3.43 1.69 0.65
H 2.06 -0.66 0.06
H 2.63 -0.68 1.60
H 0.52 -3.17 -2.63
H -1.51 -3.25 -2.95

Product (Å), at 39 kJ/mol:
C -2.81 -0.53 0.45
C -1.32 -0.47 0.13
C -0.78 0.94 0.34
C 0.70 1.12 0.09
C 1.14 1.61 -1.23
S 0.21 2.14 -2.44
C 1.65 0.23 0.87
C 1.58 1.68 1.23
N 2.78 -0.41 0.27
S -0.97 -1.04 -1.58
P -1.16 -3.11 -1.24
H -3.36 0.12 -0.23
H -2.99 -0.22 1.47
H -3.19 -1.55 0.33
H -0.78 -1.16 0.79
H -1.00 1.21 1.37
H -1.33 1.64 -0.30
H 1.13 -0.43 1.55
H 2.22 1.66 -1.36
H 1.05 1.98 2.12
H 2.40 2.31 0.94
H 3.19 0.14 -0.47
H 3.51 -0.55 0.96
H -0.07 -3.52 -2.03
H -2.11 -3.42 -2.24

Changing bonds at start, saddle and product (Å; atoms numbered as listed): C8–H19 1.09, 1.75, 2.67; C4–C8 2.53, 2.39, 1.55; C5–H19 2.71, 1.16, 1.09


CC1SN1C#COC(=O)F → C=CSN=C=COC(=O)F

Reactant (Å):
C 1.03 -0.36 1.50
C -0.16 -1.24 1.69
S -1.75 -0.53 2.16
N -1.17 -1.35 0.65
C -1.03 -0.53 -0.43
C -0.92 0.11 -1.43
O -0.82 0.80 -2.56
C 0.14 1.75 -2.57
O 0.90 2.03 -1.71
F 0.08 2.33 -3.74
H 1.75 -0.86 0.84
H 1.51 -0.18 2.46
H 0.75 0.59 1.05
H 0.01 -2.20 2.15

Transition state (Å), 135 kJ/mol above it:
C 0.74 -0.07 1.35
C -0.26 -0.89 1.91
S -1.94 -0.45 1.92
N -1.68 -1.52 0.51
C -1.29 -0.84 -0.51
C -0.40 -0.25 -1.18
O -0.25 0.47 -2.31
C 0.62 1.48 -2.24
O 1.25 1.85 -1.31
F 0.67 2.03 -3.44
H 0.56 -0.17 0.14
H 1.76 -0.41 1.51
H 0.61 1.00 1.47
H -0.05 -1.91 2.22

Product (Å), at -116 kJ/mol:
C -0.13 1.25 2.60
C -0.45 0.09 2.04
S -2.11 -0.36 1.74
N -2.08 -0.96 0.15
C -1.08 -0.96 -0.55
C -0.06 -1.01 -1.38
O 0.13 0.06 -2.27
C 1.39 0.27 -2.61
O 2.36 -0.32 -2.28
F 1.40 1.29 -3.45
H 0.65 -1.82 -1.43
H 0.89 1.46 2.89
H -0.88 2.01 2.80
H 0.30 -0.67 1.82

Bond lengths, start to saddle to product (Å; atoms in order): C1–H11 1.09, 1.22, 5.13; C2–N4 1.45, 2.09, 2.71; C6–H11 3.63, 1.63, 1.08


CCC(C)([SiH3])CO → C=C(C)CC.O[SiH3]

Reactant (Å):
C 1.82 -0.64 -1.20
C 1.30 -0.05 0.11
C -0.21 0.24 0.14
C -0.63 1.16 -1.01
Si -0.60 1.11 1.78
C -1.03 -1.03 0.06
O -0.77 -1.82 1.21
H 1.67 0.04 -2.04
H 2.89 -0.84 -1.13
H 1.33 -1.58 -1.44
H 1.54 -0.73 0.92
H 1.84 0.88 0.31
H -0.56 0.64 -1.97
H -1.66 1.50 -0.89
H 0.01 2.04 -1.06
H -2.06 1.10 2.01
H -0.15 2.52 1.66
H 0.09 0.50 2.93
H -2.09 -0.78 0.00
H -0.77 -1.59 -0.85
H -1.32 -2.60 1.19

Transition state (Å), 155 kJ/mol above it:
C 1.81 -0.36 -1.68
C 1.35 0.05 -0.28
C -0.16 0.09 -0.10
C -0.85 1.21 -0.86
Si -0.62 0.46 1.97
C -0.80 -1.18 -0.05
O -0.82 -1.31 1.70
H 1.43 0.33 -2.44
H 2.89 -0.37 -1.75
H 1.44 -1.35 -1.94
H 1.79 -0.64 0.45
H 1.76 1.03 -0.03
H -0.58 1.22 -1.92
H -1.93 1.14 -0.79
H -0.56 2.18 -0.45
H -1.88 1.19 1.67
H 0.55 1.37 2.02
H -0.75 0.18 3.44
H -1.85 -1.23 -0.29
H -0.25 -2.09 -0.24
H -1.34 -1.86 2.30

Product (Å), at -69 kJ/mol:
C 1.99 0.01 -2.03
C 1.31 -0.06 -0.66
C -0.19 -0.08 -0.75
C -0.85 1.18 -1.21
Si -0.76 0.19 2.83
C -0.89 -1.17 -0.42
O -0.72 -1.45 2.90
H 1.71 0.91 -2.58
H 3.08 0.01 -1.92
H 1.71 -0.85 -2.64
H 1.65 -0.95 -0.13
H 1.62 0.80 -0.07
H -0.50 1.49 -2.19
H -1.94 1.07 -1.25
H -0.62 2.00 -0.52
H -1.94 0.70 2.10
H 0.47 0.62 2.15
H -0.79 0.76 4.19
H -1.97 -1.18 -0.49
H -0.41 -2.07 -0.07
H -1.33 -1.88 3.50

Changing bonds at start, saddle and product (Å; atoms numbered as listed): C3–Si5 1.89, 2.15, 3.64; C6–O7 1.42, 1.75, 3.34; Si5–O7 2.99, 1.80, 1.64